Computed reactions and their energies (electronic energies, gas phase; reactants and products apart; closed-shell steps only; ±0.018 eV)

C1=C[C@H]2C[C@@H]1C2.CC/C=N\N
→ CC[C@@H](N=N)[C@@H]1C[C@H]2C[C@@H]1C2: reaction energy -1.47 eV  (addition)
→ N/N=C\CC[C@@H]1C[C@H]2C[C@@H]1C2: reaction energy -1.56 eV  (addition)
CCC(=C=C=O)CC(C)C
→ C=C.CC(C)CC=C=C=O: reaction energy 1.35 eV  (loss of ethylene)
→ CCC1=C([C]O)C(C)(C)C1: reaction energy 1.87 eV
→ CC(C)CC1(C#CO)CC1: reaction energy 1.17 eV